Reactions found by calculation (gas phase, electronic energies; products apart; machine-learned potential, ±0.6 kcal/mol)

C(=[O:1])[O:2][C:3]1(C2CC2)C[NH:4]1>>C([OH:1])=[O:2].C1CC1[C:3]1=[N:4]C1
broken O2-C3, N4-H5; formed O1-H5
ΔE = 19.6 kcal/mol, barrier 33.1 kcal/mol

C(=[O:1])[O:2][C:3]1(C2CC2)[CH2:4][NH:5]1>>C([O:1][CH2:4][C:3](C1CC1)=[NH:5])=[O:2]
broken O2-C3, C4-N5; formed O1-C4
ΔE = -17.2 kcal/mol, barrier 48.6 kcal/mol

O=[CH:1][O:2][C:3]1(C2CC2)C[NH:4]1>>O=[CH:1][NH:4]C[C:3](C1CC1)=[O:2]
broken C1-O2, C3-N4; formed C1-N4
ΔE = -31.2 kcal/mol, barrier 64.1 kcal/mol

C(=[O:1])[O:2][C:3]1(C2CC2)N[CH2:4]1>>C([OH:1])=[O:2].C1CC1[C:3]1=[CH:4]N1
broken O2-C3, C4-H5; formed O1-H5
ΔE = 53.0 kcal/mol, barrier 64.2 kcal/mol